Easiest reactions found, calculated (gas phase, electronic energies; reactants and products apart; closed-shell steps only; from a machine-learned potential)

reactant: C/C=C(/F)C(N)C(C)C
product: C=C/C(F)=C/C(C)C.N
barrier: 252 ± 3 kJ/mol
reaction energy: 53 ± 3 kJ/mol

reactant: C/C=C(/F)C(N)C(C)C
product: C=C/C(F)=C/N.CCC
barrier: 303 ± 9 kJ/mol
reaction energy: 77 ± 3 kJ/mol

reactant: C/C=C(/F)C(N)C(C)C
product: CC#CC(N)C(C)C.F
barrier: 314 ± 3 kJ/mol
reaction energy: 101 ± 3 kJ/mol

reactant: C/C=C(/F)C(N)C(C)C
product: CC[C@]1(F)C[C@H](C)[C@H]1N
barrier: 421 ± 3 kJ/mol
reaction energy: -7 ± 3 kJ/mol

reactant: CC#COCN
product: C=N.CC=C=O
barrier: 96 ± 2 kJ/mol
reaction energy: -33 ± 2 kJ/mol

reactant: CC#COCN
product: CC(=C=O)CN
barrier: 155 ± 2 kJ/mol
reaction energy: -127 ± 2 kJ/mol

reactant: CS(=O)(=O)C1=CC1.[CH2-][S+](C)C
product: C[S+](C)CC1CC1=S(C)(=O)[O-]
barrier: 6 ± 4 kJ/mol
reaction energy: -193 ± 3 kJ/mol

reactant: C=C(Cl)/N=C1/CCCN1
product: C/C(Cl)=N\C1=NCCC1
barrier: 118 ± 3 kJ/mol
reaction energy: -4 ± 3 kJ/mol

reactant: C=C(Cl)/N=C1/CCCN1
product: ClC1=NC2(CCCN2)C1
barrier: 194 ± 3 kJ/mol
reaction energy: 69 ± 3 kJ/mol

reactant: C=C(Cl)/N=C1/CCCN1
product: C=C(Cl)NC1=CCCN1
barrier: 306 ± 3 kJ/mol
reaction energy: 66 ± 3 kJ/mol

reactant: CC(N)(Cl)C1=CNCN1O
product: C[C@](N)(Cl)C1=NCN[C@H]1O
barrier: 104 ± 3 kJ/mol
reaction energy: -188 ± 3 kJ/mol

reactant: CC(N)(Cl)C1=CNCN1O
product: CC(N)(Cl)C1=[N+]([O-])CNC1
barrier: 291 ± 3 kJ/mol
reaction energy: -28 ± 3 kJ/mol

reactant: CNC(Br)=C(C)C
product: Br.CN=C=C(C)C
barrier: 123 ± 2 kJ/mol
reaction energy: 98 ± 2 kJ/mol

reactant: CNC(Br)=C(C)C
product: C/N=C(\Br)C(C)C
barrier: 263 ± 2 kJ/mol
reaction energy: -42 ± 2 kJ/mol

reactant: CNC(Br)=C(C)C
product: C=[NH+][C-](Br)C(C)C
barrier: 328 ± 2 kJ/mol
reaction energy: 128 ± 2 kJ/mol

reactant: CC[C@](C)(N)C[C@@H](O)CF
product: CCC(C)(N)/C=C/CF.O
barrier: 308 ± 3 kJ/mol
reaction energy: 63 ± 3 kJ/mol

reactant: CC[C@](C)(N)C[C@@H](O)CF
product: C=C(CC)CC(O)CF.N
barrier: 323 ± 3 kJ/mol
reaction energy: 69 ± 3 kJ/mol

reactant: CC[C@](C)(N)C[C@@H](O)CF
product: CCC(C)(N)C/C=C\F.O
barrier: 325 ± 3 kJ/mol
reaction energy: 60 ± 3 kJ/mol

reactant: O=C1C[C@](Cl)(Br)S[C@]12C=C2F
product: O=C1C[C-](Cl)[S+](Br)C12C=C2F
barrier: 135 ± 3 kJ/mol
reaction energy: 83 ± 3 kJ/mol

reactant: O=C1C[C@](Cl)(Br)S[C@]12C=C2F
product: O=C1CC(Cl)(Br)S/C1=C/[C]F
barrier: 140 ± 9 kJ/mol
reaction energy: 80 ± 9 kJ/mol

reactant: O=C1C[C@](Cl)(Br)S[C@]12C=C2F
product: Cl.O=C1C=C(Br)SC12C=C2F
barrier: 172 ± 3 kJ/mol
reaction energy: 27 ± 3 kJ/mol

reactant: O=C1C[C@](Cl)(Br)S[C@]12C=C2F
product: O=C(CC(=S)Br)C1(Cl)C=C1F
barrier: 226 ± 3 kJ/mol
reaction energy: 43 ± 3 kJ/mol

reactant: O=C1C[C@](Cl)(Br)S[C@]12C=C2F
product: OC1=C[C@](Cl)(Br)S[C@]12C=C2F
barrier: 311 ± 3 kJ/mol
reaction energy: 34 ± 3 kJ/mol